Calculated relative energies of isomers, kcal/mol (electronic energies, gas phase; best shapes found; machine-learned potential, ±0.5 kcal/mol)

CC(=N)OC(N)=O  0.0
CC(=O)NOC=N  51.9
CC(=N)ONC=O  52.0
CC(=O)NC1NO1  58.5
CC(=N)OC1NO1  74.9

C/C=N\C1=NC/1=C\F  0.0
CCN=C=NC#CF  5.2
C/C=N\[C]NC#CF  32.1
CCC1=NN1C#CF  46.9

C=C1CC(C)/C1=C/CC  0.0
C=C(C#CCC)CCC  5.1
CC=C=C=C(C)CCC  12.8

CP(CP)C(=O)C(C)(C)O  0.0
CO[C@@H]1P(C)CP[C@]1(C)O  3.6
CO/C(=C(\C)O)P(C)CP  21.0
CO/C(=C(\C)OP)P(C)C  22.4

C=C1N[C@@H](O)[C@@H](C#N)[C@H]1Cl  0.0
CC(=N)[C@H](Cl)[C@H](C#N)C=O  3.9
C=C(N)[C@H](Cl)[C@H](C#N)C=O  9.6
C=C(NC=O)C(Cl)C=C=N  20.1

CCC1=CCCN1  0.0
CCC1=[NH+][CH-]CC1  33.0
C=C[C-](CC)[NH+]=C  38.6
C/C=C1/[CH-]CC[NH2+]1  60.6